Easiest reactions found, calculated (electronic energies, gas phase; ±0.7 kcal/mol)

reactant: C#C/C(=C\C(=C)C)C(C)N
product: CC1=CC(C(C)N)=C=CC1
reaction energy: 8.4 kcal/mol
barrier: 37.1 kcal/mol